Calculated reaction path (gas phase, no zero-point energy; from a machine-learned potential, ±3 kJ/mol)

CCC[C@@]1(OC)[C@@H](O)N1C → CCCC(C=O)(NC)OC

Reactant (Å):
C 2.28 -0.85 -1.31
C 1.47 0.41 -1.61
C 0.77 0.98 -0.39
C -0.18 0.00 0.26
O -1.11 -0.59 -0.58
C -1.96 0.34 -1.24
C 0.20 -0.85 1.40
O 1.46 -0.86 1.98
N -0.61 0.32 1.64
C -1.99 0.11 2.02
H 3.00 -0.67 -0.52
H 1.63 -1.66 -0.98
H 2.82 -1.19 -2.20
H 0.74 0.19 -2.39
H 2.13 1.18 -2.02
H 1.51 1.27 0.36
H 0.23 1.89 -0.65
H -1.42 0.89 -2.01
H -2.75 -0.24 -1.71
H -2.39 1.05 -0.53
H -0.28 -1.82 1.45
H 1.58 -0.01 2.40
H -2.01 -0.20 3.07
H -2.54 1.04 1.94
H -2.49 -0.66 1.42

Transition state (Å), 165 kJ/mol above it:
C 2.28 -0.95 -1.37
C 1.49 0.32 -1.65
C 0.83 0.90 -0.39
C -0.11 -0.08 0.25
O -1.13 -0.59 -0.52
C -1.92 0.39 -1.19
C 0.33 -0.99 1.34
O 1.43 -0.66 2.02
N -0.55 0.24 1.67
C -1.93 0.22 2.11
H 3.00 -0.79 -0.57
H 1.62 -1.76 -1.07
H 2.82 -1.27 -2.26
H 0.73 0.12 -2.41
H 2.15 1.09 -2.06
H 1.60 1.12 0.35
H 0.31 1.83 -0.62
H -1.36 0.87 -1.99
H -2.77 -0.14 -1.61
H -2.28 1.15 -0.50
H -0.13 -1.97 1.39
H 0.55 0.36 2.24
H -1.98 -0.20 3.11
H -2.33 1.24 2.13
H -2.54 -0.39 1.44

Product (Å), at -68 kJ/mol:
C 2.22 -1.08 -1.33
C 1.50 0.25 -1.55
C 0.90 0.88 -0.30
C -0.19 0.06 0.39
O -1.11 -0.52 -0.50
C -1.90 0.40 -1.23
C 0.42 -1.16 1.11
O 1.26 -1.04 1.97
N -0.88 0.92 1.34
C -1.78 0.24 2.26
H 2.95 -1.00 -0.53
H 1.52 -1.87 -1.06
H 2.73 -1.39 -2.23
H 0.72 0.11 -2.30
H 2.20 0.97 -1.97
H 1.69 1.04 0.45
H 0.47 1.85 -0.54
H -1.29 1.02 -1.89
H -2.58 -0.20 -1.84
H -2.47 1.05 -0.57
H 0.02 -2.14 0.81
H -0.19 1.46 1.84
H -1.27 -0.43 2.96
H -2.32 0.99 2.84
H -2.50 -0.33 1.69

Bond lengths, start to saddle to product (Å; atoms in order): C7–N9 1.44, 1.54, 2.46; O8–H22 0.96, 1.36, 2.89; N9–H22 2.34, 1.24, 1.01


O=C=CCB(O)O → O=C1CCB(O)O1

Reactant (Å):
C -0.93 -0.80 0.55
C 0.48 -0.25 0.61
C -1.89 -0.37 1.33
O -2.74 0.02 2.03
B 0.92 0.52 -0.70
O 2.24 0.83 -0.85
O 0.03 0.91 -1.66
H -1.19 -1.61 -0.11
H 0.57 0.44 1.45
H 1.19 -1.05 0.82
H 2.40 1.33 -1.66
H -0.86 0.65 -1.43

Transition state (Å), 193 kJ/mol above it:
C -0.82 -0.93 0.23
C 0.65 -0.50 0.48
C -1.70 0.03 0.75
O -2.42 0.80 1.13
B 0.79 0.75 -0.56
O 1.98 1.45 -0.50
O -0.26 0.95 -1.33
H -1.16 -1.94 0.47
H 0.84 -0.27 1.53
H 1.27 -1.35 0.21
H 1.97 2.15 -1.15
H -0.90 -0.52 -0.87

Product (Å), at -108 kJ/mol:
C -0.77 -0.94 0.17
C 0.74 -0.69 0.28
C -1.41 0.40 -0.19
O -2.56 0.64 -0.35
B 0.83 0.84 -0.07
O 1.93 1.60 -0.14
O -0.43 1.37 -0.31
H -1.23 -1.28 1.09
H 1.12 -0.89 1.28
H 1.32 -1.31 -0.40
H 1.73 2.52 -0.36
H -1.04 -1.65 -0.61

Changing bonds at start, saddle and product (Å; atoms numbered as listed): O7–H12 0.96, 1.67, 3.09; C1–H12 2.45, 1.17, 1.09; C3–O7 3.78, 2.69, 1.38